Computed reactant, transition state and product (electronic energies, gas phase; ±0.6 kcal/mol)

BCC1(C#CC=O)C[SiH2]1 → BCC1=C=C=CO[SiH2]C1 ([1,5] shift of a group)

18
reactant, positions in Å
B 0.72 0.55 2.63
C 0.06 0.87 1.25
C 0.12 -0.15 0.12
C -0.53 0.26 -1.09
C -1.11 0.61 -2.10
C -1.77 0.98 -3.32
O -2.60 1.86 -3.40
C 1.46 -0.92 -0.10
Si 0.07 -2.00 0.43
H 0.55 1.31 3.52
H 1.42 -0.40 2.81
H 0.59 1.78 0.94
H -0.96 1.20 1.41
H -1.46 0.41 -4.21
H 1.80 -0.95 -1.13
H 2.24 -0.68 0.61
H -0.61 -2.84 -0.55
H 0.01 -2.45 1.82

18
transition state, 25.2 kcal/mol above the reactant
B 0.54 0.67 2.40
C 0.70 1.18 0.94
C 0.65 0.19 -0.20
C 0.10 0.57 -1.41
C -0.67 0.82 -2.38
C -2.05 0.37 -2.19
O -2.36 -0.55 -1.44
C 1.42 -1.14 -0.08
Si -0.37 -1.52 -0.32
H 0.44 1.48 3.28
H 0.56 -0.49 2.69
H 1.70 1.65 0.95
H 0.02 2.02 0.76
H -2.84 0.91 -2.72
H 2.11 -1.35 -0.89
H 1.87 -1.25 0.90
H -0.63 -2.27 -1.54
H -1.16 -1.83 0.88

18
product, -26.1 kcal/mol relative to the reactant
B 1.32 1.19 2.36
C 1.38 1.44 0.82
C 0.47 0.61 -0.03
C -0.56 1.01 -0.76
C -1.53 0.83 -1.57
C -2.15 -0.12 -2.26
O -1.74 -1.42 -2.03
C 0.64 -0.90 -0.13
Si -0.97 -1.80 -0.59
H 1.86 1.96 3.09
H 0.78 0.23 2.81
H 2.43 1.20 0.57
H 1.28 2.50 0.59
H -2.94 -0.02 -2.98
H 1.43 -1.14 -0.84
H 0.95 -1.32 0.84
H -0.69 -3.23 -0.74
H -1.93 -1.55 0.50

Changing bonds at start, saddle and product (Å; atoms numbered as listed): C3-Si9 1.87, 1.99, 2.86; O7-Si9 6.06, 2.48, 1.68